[1,5] hydrogen shift, calculated (gas phase, no zero-point energy; closed-shell steps only; machine-learned potential)

(reaction energy, barrier; kJ/mol)
COC1=CC(C)=NC1N → COc1cc(C)[nH]c1N: -25 ± 3, 180 ± 3
CC1N=CC(O)=C(O)NN1 → CC1=NC=C(O)C(O)NN1: -5 ± 3, 161 ± 3
CN/C(CN)=C(\O)S → CN/C(C[NH3+])=C(\O)[S-]: +36 ± 2, 40 ± 2
PC1=CC=NCC1 → PC1=CCNC=C1: +6 ± 2, 205 ± 2
NOCNCCC(=O)C=O → NOC/[NH+]=C\C/C([O-])=C\O: +168 ± 9, 253 ± 9
C=C(/N=C/C)OCN → C=C/N=C(\C)OCN: -29 ± 2, 249 ± 2